Calculated start, saddle point and product (gas phase, no zero-point energy; ±0.4 kcal/mol)

NC(N)=CCF → C=CC(=N)N.F (loss of hydrogen fluoride)

Reactant (Å):
N -1.09 0.03 -1.06
C -0.34 -0.66 -0.13
N -0.65 -2.01 -0.05
C 0.65 -0.06 0.57
C 1.04 1.33 0.26
F 0.03 2.25 0.65
H -1.79 -0.49 -1.55
H -1.33 0.98 -0.83
H -0.07 -2.51 0.61
H -1.63 -2.19 0.13
H 1.13 -0.59 1.38
H 1.94 1.63 0.78
H 1.16 1.49 -0.81

Transition state (Å), 18.9 kcal/mol above it:
N 0.62 -1.07 0.47
C -0.10 0.01 0.73
N -0.40 0.34 2.00
C -0.50 0.81 -0.37
C -0.48 0.20 -1.60
F 1.34 -0.50 -1.87
H 0.88 -1.70 1.20
H 1.07 -1.05 -0.50
H -0.96 1.16 2.16
H 0.15 -0.01 2.77
H -0.54 1.88 -0.25
H -0.72 -0.84 -1.70
H -0.57 0.80 -2.50

Product (Å), at -8.4 kcal/mol:
N 0.59 -1.03 0.51
C -0.08 0.05 0.75
N -0.39 0.50 2.00
C -0.62 0.88 -0.34
C -0.39 0.66 -1.64
F 1.25 -2.18 -1.71
H 0.89 -1.48 1.36
H 1.00 -1.77 -0.88
H -0.69 1.45 2.10
H 0.08 0.10 2.79
H -1.24 1.72 -0.04
H 0.21 -0.17 -1.98
H -0.82 1.31 -2.38

Changing bonds at start, saddle and product (Å; atoms numbered as listed): N1–H8 1.00, 1.07, 1.63; C5–F6 1.42, 1.97, 3.28; F6–H8 2.38, 1.50, 0.96